Easiest computed reactions found for COCS, by partner (gas phase, electronic energies; reactants and products apart; closed-shell steps only; from a machine-learned potential, ±0.6 kcal/mol)

barrier and reaction energy in kcal/mol
isoprene → C=C(C)CC.COC=S   38   -13
formic acid → COCSC(O)O   38   1
2-methoxybutadiene → C=CC(C)(OC)SCOC   40   -16
vinyl alcohol → COCSC(C)O   45   -23
hydrogen fluoride → COCF.S   50   2
N,N-dimethylvinylamine → COCSCCN(C)C   56   -18